[1,3] hydrogen shift: 6 computed examples (electronic energies, gas phase; closed-shell steps only; from a machine-learned potential, ±0.6 kcal/mol)

barrier, reaction energy in kcal/mol
OC1=NC(O)C=C=C1F>>O=C1NC(O)C=C=C1F  39  -9
OC1=CC(S)OCO1>>O=C1CC(S)OCO1  53  -15
CC/C(F)=C\S>>CCC(F)C=S  62  +1
C[SiH2]C(N)NCCN>>C[SiH-]C(N)[NH2+]CCN  58  +43
C=C1C=C(S)NO1>>C=C1CC(=S)NO1  51  -8
C/N=C(\O)C(NCl)OC(C)C>>CN/C(O)=C(/NCl)OC(C)C  71  +9